Easiest calculated reactions found for COCC(N)=O, by partner (gas phase, no zero-point energy; relative to separate molecules; closed-shell steps only; machine-learned potential, ±0.6 kcal/mol)

| partner | products | barrier (kcal/mol) | reaction energy (kcal/mol) |
|---|---|---|---|
| trimethylamine | COCC(N)OCN(C)C | 73 | 13 |
| water | COCC(N)(O)O | 40 | 4 |
| diazomethane | COCC1(N)N=NCO1 | 32 | -7 |
| hydrogen bromide | COCC(N)(O)Br | 9 | 3 |
| N,N-dimethylvinylamine | CO/C=C(\N)OC(C)N(C)C | 36 | 10 |